Computed activation energies (gas phase, electronic energies; ±3 kJ/mol)

# C=C/N=C/C(=O)OCC
→ CCOC(=O)C1CC=N1: barrier 168 kJ/mol
→ C=C.C=C/N=C/C(=O)O: barrier 293 kJ/mol

* * *

# CC(=C=CO)C1CCNC1
→ C/C(=C/C=O)C1CCNC1: barrier 198 kJ/mol
→ C1=CCNC1.CC#CCO: barrier 242 kJ/mol
→ C.O=CC#CC1CCNC1: barrier 346 kJ/mol
→ C1CCNC1.CC#CC=O: barrier 364 kJ/mol
→ CC1=C[C@@H](O)N2CC[C@@H]1C2: barrier 425 kJ/mol
→ CC1=C[C@@H](O)N2CC[C@H]1C2: barrier 435 kJ/mol
→ C=NCC(C)C(C)=C=CO: barrier 439 kJ/mol
→ C=NCCCC(C)=C=CO: barrier 440 kJ/mol